Calculated reactions, lowest barriers found (gas phase, no zero-point energy; products apart; closed-shell steps only)

reaction, reaction energy, barrier (kcal/mol)
CCSCOC(C)(Cl)Cl>>C=C(Cl)OCSCC.Cl  22.0 ± 0.6  42.2 ± 0.7
CCSCOC(C)(Cl)Cl>>C=C(Cl)Cl.CCSCO  24.3 ± 0.6  79.5 ± 0.6
CCSCOC(C)(Cl)Cl>>C=S.CCOC(C)(Cl)Cl  24.4 ± 0.6  81.6 ± 0.6
CCSCOC(C)(Cl)Cl>>CCSCOC(Cl)CCl  -0.1 ± 0.6  82.4 ± 0.7
C[C@@H]1OC[C@H]2C(N)=C21>>C/C=C1C=C\1N.C=O  19.7 ± 0.6  35.3 ± 0.6
C[C@@H]1OC[C@H]2C(N)=C21>>C/C=C1/C(=N)C1CO  -5.8 ± 0.6  49.2 ± 0.6
C[C@@H]1OC[C@H]2C(N)=C21>>CC1OCCC1=C=N  -35.4 ± 0.6  66.1 ± 0.6
C=C1[BH2-]O/C(=[S+]\C=S)C1>>C=C1BOC(SC=S)C1  -34.5 ± 0.6  29.6 ± 0.6
C=C1[BH2-]O/C(=[S+]\C=S)C1>>CC1=C/C(=[S+]/C=S)O[BH2-]1  -18.5 ± 0.6  48.1 ± 0.8
N#CC(=O)C(N)=O>>N#CC(=O)C(=N)O  13.1 ± 0.5  51.6 ± 0.5
N#CC(=O)C(N)=O>>N#CC1(O)OC1=N  44.1 ± 0.5  54.8 ± 0.5
N#CC(=O)C(N)=O>>N#CC1(O)NC1=O  40.9 ± 0.5  59.1 ± 0.5
N#CC(=O)C(N)=O>>N=C=C=O.N=C=O  53.5 ± 0.5  64.3 ± 0.5
C[C@@H]1CC[C@](O)(Cl)OC1>>CC1CCC(=O)OC1.Cl  4.2 ± 0.6  19.5 ± 0.6
C[C@@H]1CC[C@](O)(Cl)OC1>>CC(CO)CCC(=O)Cl  6.7 ± 0.6  50.9 ± 0.6
C[C@@H]1CC[C@](O)(Cl)OC1>>CC(CCl)CCC(=O)O  -9.4 ± 0.6  56.3 ± 0.7
C[C@@H]1CC[C@](O)(Cl)OC1>>CC(CO)C/C=C(/O)Cl  25.5 ± 0.6  86.0 ± 0.6
C[C@@H]1CC[C@](O)(Cl)OC1>>CCC(C)COC(=O)Cl  2.0 ± 0.6  88.4 ± 0.6
CNC1(C)CC=CNC1>>C=C(C)NC.C=CC=N  30.6 ± 0.6  64.7 ± 0.6
CNC1(C)CC=CNC1>>CN1[C@@H]2CNC[C@@]1(C)C2  18.4 ± 0.6  84.7 ± 0.6
CNC1(C)CC=CNC1>>C/C=C\NC/C(C)=N/C  13.9 ± 0.6  99.7 ± 0.6
CNC1(C)CC=CNC1>>C/N=C(\C)C/C=C\NC  12.9 ± 0.6  103.1 ± 0.6
CNC1(C)CC=CNC1>>C=N/C=C\CC(C)NC  20.2 ± 0.6  108.1 ± 0.6
CCN(C)SCC(C)OC>>C=C.CNSCC(C)OC  21.7 ± 0.7  72.7 ± 0.7
CCN(C)SCC(C)OC>>C=O.CCCSN(C)CC  10.1 ± 0.7  91.3 ± 2.1
C=C(N)C(C)(C)C(C)CC>>C/C=C/C.CC(C)=C(C)N  19.1 ± 0.7  58.1 ± 0.7
C=C(N)C(C)(C)C(C)CC>>CCC(C)C(C)(C)C(C)=N  -4.5 ± 0.7  61.7 ± 0.7
C=C(N)C(C)(C)C(C)CC>>C.CC[C@@H](C)[C@]1(C)CC1=N  34.5 ± 0.7  97.0 ± 0.7
C=C(N)C(C)(C)C(C)CC>>C=C(C)C(=C)N.CCCC  17.7 ± 0.7  111.2 ± 0.7